[4+2] cycloaddition: 6 computed examples (electronic energies, gas phase; relative to the pair in contact; ±0.8 kcal/mol)

barrier, reaction energy in kcal/mol
- CC#[O+].FC(F)(F)c1ccc(CCl)cc1 → CC1=[O+][C@]2(C(F)(F)F)C=C[C@@]1(CCl)C=C2: 27.4, +19.9
- CC#[O+].COc1ccc(CCl)cc1 → CO[C@]12C=C[C@](CCl)(C=C1)[O+]=C2C: 20.1, +14.7
- C=[NH2+].ClCc1ccc(Cl)cc1 → ClC[C@]12C=C[C@](Cl)(C=C1)[NH2+]C2: 18.4, +6.6
- C=[NH2+].ClCc1ccc(Cl)cc1 → ClCC1=C[C@@H]2[NH2+]C[C@H]1C=C2Cl: 18.3, +3.1
- Fc1ccc(CCl)cc1.O=[N+]=O → O=[N+]1O[C@@H]2C=C(CCl)[C@H]1C=C2F: 17.6, +8.0
- C=[NH2+].ClCc1ccc(Cl)cc1 → ClCC1=C[C@@H]2C[NH2+][C@H]1C=C2Cl: 18.1, +0.3